[1,3] hydrogen shift: 15 computed examples (gas phase, electronic energies; closed-shell steps only; machine-learned potential)

reaction energy, barrier in kJ/mol
- C=C(CCC)/N=C/C → C=CNC(=C)CCC: 16 ± 2, 286 ± 2
- COP/C(C#N)=N/CONS → CO/P=C(\C#N)NCONS: -17 ± 3, 175 ± 3
- C/C(N)=C\CCS → CC(=N)CCCS: -16 ± 2, 270 ± 2
- C[Si]1(Cl)NCCC=C1P → C[Si]1(Cl)NCCCC1=P: -4 ± 3, 254 ± 3
- CN[C@@H]1C[C@H](F)N(N)C1=O → CNC1=C(O)N(N)C(F)C1: 100 ± 3, 362 ± 3
- [O-]NCB(O)O → O=NC[BH-](O)O: 14 ± 2, 139 ± 2
- CCC(/C=C/O)CO → CCC(CO)CC=O: -37 ± 1, 257 ± 1
- C=C(N)[C@]1(S)C[C@@H](C)C1 → CC(=N)[C@]1(S)C[C@@H](C)C1: -14 ± 3, 271 ± 3
- C=C(S)OC1(COC=O)CC1 → CC(=S)OC1(COC=O)CC1: -62 ± 3, 205 ± 3
- C[C@@H]1COC[C@@](O)(S)N1O[SiH3] → CC1COCC(O)([S-])[NH+]1O[SiH3]: 88 ± 3, 153 ± 3
- CCCC(CN)NPO → CCC[C-](C[NH3+])NPO: 279 ± 3, 314 ± 3
- N[C@@H]1CO[C@H]2C[C@@H]12 → [NH3+][C@@H]1CO[C@H]2C[C-]12: 298 ± 2, 301 ± 2
- [O-]NCCc1ccccc1 → [O-][NH2+]C[CH-]c1ccccc1: 46 ± 3, 166 ± 3
- C=C(N)SCC(C)C → CC(=N)SCC(C)C: -34 ± 2, 248 ± 2
- CC1=NC(C)CN1 → C=C1NCC(C)N1: 51 ± 2, 298 ± 2